Calculated barriers (gas phase, electronic energies; relative to separate molecules; closed-shell steps only; machine-learned potential)

C=CC(=C)CC#COC
  COC#CCC1=CCC1   barrier 47 ± 1 kcal/mol
  C#CC=C.C=C=COC   barrier 71 ± 1 kcal/mol

C/N=C1\C(F)=CC=NC1N
  C/N=C1/C(N)=NC=CC1F   barrier 36 ± 1 kcal/mol
  C[N-]c1c(F)cc[nH]c1=[NH2+]   barrier 43 ± 1 kcal/mol
  C=N[C@]12[C@@H](F)[C@H]1C=N[C@H]2N   barrier 63 ± 2 kcal/mol
  C=NC1=C(F)CC=NC1N   barrier 70 ± 1 kcal/mol
  C/N=C1/[C@H]2N=CC[C@]1(F)N2   barrier 73 ± 1 kcal/mol

C=NSCOC.FC1=C(N2OO2)C=CO1
  C=[N+]([O-])SCOC.O=Nc1ccoc1F   barrier 25 ± 1 kcal/mol
  C=NS[C@H](OC)[C@H]1CC(N2OO2)=C(F)O1   barrier 100 ± 1 kcal/mol

CNC1CS/C1=C(\C)Cl
  C/N=C/CS/C=C(\C)Cl   barrier 62 ± 1 kcal/mol
  C=C=C1SCC1NC.Cl   barrier 67 ± 1 kcal/mol
  C=CNC.CC(Cl)=C=S   barrier 72 ± 2 kcal/mol

CC(=O)C1CS1.O/N=c1\ccnns1
  C[C@](O)([C@H]1CS1)[C@@]1(N=O)C=CN=NS1   barrier 32 ± 1 kcal/mol
  C=C(O[C@H]1CN=NS/C1=N/O)[C@H]1CS1   barrier 45 ± 1 kcal/mol

C[C@]12CC(=S)[C@H](CO1)O2
  C=C1SC1COC(C)=O   barrier 42 ± 1 kcal/mol
  CC1(CC=S)OC=CO1   barrier 58 ± 1 kcal/mol
  C[C@]12C=C(S)[C@H](CO1)O2   barrier 62 ± 1 kcal/mol
  CC1=CC(=S)C(O)CO1   barrier 63 ± 1 kcal/mol
  C=C1CC(=S)C(CO)O1   barrier 64 ± 1 kcal/mol
  C=C1CC(=S)C(O)CO1   barrier 67 ± 1 kcal/mol
  CC1(O)CC(=S)C=CO1   barrier 72 ± 1 kcal/mol
  CC12CC(S)=C(CO1)O2   barrier 74 ± 1 kcal/mol

NN(O)CC(F)CCl
  N=NCC(F)CCl.O   barrier 42 ± 1 kcal/mol
  N/N=C\C(F)CCl.O   barrier 45 ± 1 kcal/mol
  N.O=NCC(F)CCl   barrier 47 ± 1 kcal/mol
  N/N=C/C(F)CCl.O   barrier 48 ± 1 kcal/mol
  F.NN(O)/C=C\CCl   barrier 66 ± 1 kcal/mol
  C=C(F)CN(N)O.Cl   barrier 67 ± 1 kcal/mol
  F.NN(O)/C=C/CCl   barrier 72 ± 1 kcal/mol
  F.NN(O)C/C=C/Cl   barrier 72 ± 1 kcal/mol

CCOC(N)(O)CC#N
  CCO.N#CCC(N)=O   barrier 36 ± 1 kcal/mol
  CCOC(=O)CC#N.N   barrier 39 ± 1 kcal/mol
  CC#N.CCOC(N)=O   barrier 50 ± 1 kcal/mol
  CCOC(=N)CC#N.O   barrier 52 ± 1 kcal/mol
  CCO.N#CCC(=N)O   barrier 60 ± 1 kcal/mol
  C=C.N#CCC(N)(O)O   barrier 70 ± 1 kcal/mol

NC(=O)C1CNC=CN1
  N=C([O-])C1CNCC=[NH+]1   barrier 45 ± 1 kcal/mol
  N=C(O)C1CNC=CN1   barrier 48 ± 1 kcal/mol
  N[C@]1(O)[C@@H]2CN[C@H]1C=N2   barrier 54 ± 1 kcal/mol
  N[C@]1(O)[C@H]2C=NC[C@@H]1N2   barrier 60 ± 1 kcal/mol
  C1=CNCC=N1.N[C]O   barrier 62 ± 1 kcal/mol
  C1=CNCCN1.N=C=O   barrier 98 ± 1 kcal/mol

FC1(C=S)C=C1.N=C1CC1=S
  FC1(C2SNC3=C(C3)S2)C=C1   barrier 10 ± 1 kcal/mol
  F[C@]1(C=S)[C@H]2NC3=C(C3)S[C@H]21   barrier 16 ± 1 kcal/mol
  N=C1C=C1SC(S)C1(F)C=C1   barrier 20 ± 1 kcal/mol
  N=C1C=C1S[C@H]1C[C@]1(F)C=S   barrier 24 ± 1 kcal/mol
  F[C@]1(C=S)C[C@H]1NC1=CC1=S   barrier 28 ± 1 kcal/mol

CN(OC(C)(C)O)C(C)(C)Cl
  CC(C)=O.C[NH+]([O-])C(C)(C)Cl   barrier 20 ± 1 kcal/mol
  C.CC(=O)ON(C)C(C)(C)Cl   barrier 83 ± 1 kcal/mol

C=C=NC(Cl)(C(C)=S)[SiH](C)C
  C=C=NC(C(C)=S)[Si](C)(C)Cl   barrier 34 ± 1 kcal/mol
  C=C1SC(C)=NC1(Cl)[SiH](C)C   barrier 44 ± 1 kcal/mol
  C=C=N[C@]1(Cl)[C@@H](C)S[Si]1(C)C   barrier 50 ± 1 kcal/mol
  C#C/N=C(/C(C)=S)[SiH](C)C.Cl   barrier 53 ± 1 kcal/mol
  C=C=NC(Cl)(C(=C)S)[SiH](C)C   barrier 63 ± 1 kcal/mol